Easiest calculated reactions found for O=Cc1ccco1, by partner (gas phase, electronic energies; relative to the pair in contact; products in contact)

barrier and reaction energy in kJ/mol
fluoride → [O-]C(F)c1ccco1   30 ± 2   6 ± 3
hydroxide → O.[O-]/C=C1/C=C=CO1   5 ± 1   -16 ± 2
cyanide → N#CC([O-])c1ccco1   48 ± 3   13 ± 3
cyanomethanide → N#CCC1C=CO/C1=C/[O-]   48 ± 3   -41 ± 3
dihydrogen phosphate → O=P([O-])(O)OC1C=CO/C1=C/O   71 ± 4   23 ± 4